Substituent effects on [R]C(=C)C with hydroxide (hydrogen transfer between molecules), calculated (gas phase, electronic energies; relative to the pair in contact; products in contact; lowest routes found)

R = difluoromethyl: C=C(C)C(F)F.[OH-] → C=C([CH2-])C(F)F.O

R,barrier / eV,reaction energy / eV
4-chlorophenyl,0.29 ± 0.03,0.02 ± 0.03
chloromethyl,0.36 ± 0.02,0.04 ± 0.02
methylsulfinyl,0.35 ± 0.02,-0.04 ± 0.02
methoxy,0.39 ± 0.01,0.09 ± 0.01
2-oxopropyl,0.39 ± 0.01,0.18 ± 0.01
difluoromethyl,0.34 ± 0.02,0.03 ± 0.02
acetoxy,0.37 ± 0.01,0.17 ± 0.01
benzyl,0.48 ± 0.02,0.19 ± 0.02
dimethylamino,0.35 ± 0.02,0.18 ± 0.02